Computed reactions, easiest found (gas phase, electronic energies; products apart; closed-shell steps only; machine-learned potential)

C=C/N=C(/CN)C(C)=O

| product | reaction energy (kcal/mol) | barrier (kcal/mol) |
|---|---|---|
| C[C@]12CC=N[C@@]1(CN)O2 | -2.3 ± 0.6 | 39.2 ± 0.7 |
| C/C=N\C1(C(C)=O)CN1 | 5.6 ± 0.6 | 46.6 ± 0.6 |

C[C@H]1CC[C@@H](N)C1=S

| product | reaction energy (kcal/mol) | barrier (kcal/mol) |
|---|---|---|
| CC1=C(S)C(N)CC1 | 0.0 ± 0.6 | 50.0 ± 0.6 |
| C=CCCC(N)C=S | 24.4 ± 0.6 | 68.0 ± 2.1 |
| CC(C=S)CCC=N | 17.3 ± 0.6 | 68.3 ± 2.1 |
| CCC(C)C(=S)C=N | 13.0 ± 0.6 | 103.5 ± 0.6 |

C=CC1=CN(C)SC1

| product | reaction energy (kcal/mol) | barrier (kcal/mol) |
|---|---|---|
| CN1SCC2=CCC21 | 21.6 ± 0.6 | 46.9 ± 0.6 |
| C=CC1[C]N(C)SC1 | 27.6 ± 0.6 | 60.6 ± 0.6 |
| C/C=C1/CSN2CC12 | 10.8 ± 0.6 | 78.7 ± 0.7 |

COCNCS

| product | reaction energy (kcal/mol) | barrier (kcal/mol) |
|---|---|---|
| COC[NH2+]C[S-] | 22.3 ± 0.4 | 32.7 ± 0.4 |
| C=NCOC.S | 18.2 ± 0.4 | 46.5 ± 0.4 |
| COCNC=S.[H][H] | 16.6 ± 0.4 | 75.2 ± 0.4 |

FC(=S)C(=S)C1NN1

| product | reaction energy (kcal/mol) | barrier (kcal/mol) |
|---|---|---|
| N=[NH+]/C=C(\[S-])C(F)=S | -9.9 ± 0.6 | 35.8 ± 2.1 |
| F/C([S-])=C(\S)C1N=[NH+]1 | 31.7 ± 2.1 | 42.4 ± 2.1 |
| F/C(S)=C(\[S-])C1=[NH+]N1 | 47.7 ± 2.1 | 57.8 ± 2.1 |
| FC(=S)C(S)=C1NN1 | 4.9 ± 0.6 | 69.2 ± 2.1 |
| C=C(S)C(F)=S.N#N | -66.1 ± 0.6 | 79.5 ± 0.6 |

CC1(N)CCC(N)=NC1

| product | reaction energy (kcal/mol) | barrier (kcal/mol) |
|---|---|---|
| CC1(N)CCC(=N)NC1 | 0.8 ± 0.6 | 45.7 ± 0.6 |
| CC1=CN=C(N)CC1.N | 12.0 ± 0.7 | 71.3 ± 0.6 |
| C=C(C)N.C=NC(=C)N | 49.2 ± 0.6 | 71.5 ± 0.6 |
| C=NC(N)CCC(C)=N | 27.9 ± 0.6 | 74.1 ± 0.7 |
| C=C1CCC(N)=NC1.N | 18.1 ± 0.6 | 74.4 ± 0.6 |
| CC1(N)CC=C(N)NC1 | 8.4 ± 0.6 | 86.4 ± 0.6 |
| C/N=C(/N)CCC(C)=N | 15.7 ± 0.6 | 99.5 ± 0.6 |
| C.N=C1CCC(N)=NC1 | 15.8 ± 0.6 | 104.4 ± 2.1 |

CN1CCN1C(C)(F)Cl

| product | reaction energy (kcal/mol) | barrier (kcal/mol) |
|---|---|---|
| C=NC.C=NC(C)(F)Cl | -3.0 ± 0.6 | 48.4 ± 2.1 |
| C/C(F)=N\CCN(C)Cl | -7.8 ± 0.6 | 61.1 ± 2.1 |

CC1OCC(Br)=C1CF

| product | reaction energy (kcal/mol) | barrier (kcal/mol) |
|---|---|---|
| C=C/C(CF)=C(/Br)CO | 12.3 ± 0.6 | 67.6 ± 0.6 |
| C=C1[C@H](C)OC[C@@]1(F)Br | -0.1 ± 0.6 | 67.7 ± 0.6 |
| C[C@]12OC[C@@]1(Br)[C@@H]2CF | 29.8 ± 0.6 | 72.5 ± 0.7 |
| C[C@H]1O[C@@H](Br)C=C1CF | -6.1 ± 0.6 | 75.7 ± 0.6 |
| C[C@H]1O[C@H](Br)C=C1CF | -5.9 ± 0.6 | 76.5 ± 0.7 |
| C/C=C(/CF)C(Br)C=O | 1.0 ± 0.6 | 78.5 ± 0.6 |